Calculated reaction energies (electronic energies, gas phase; relative to separate molecules; closed-shell steps only; from a machine-learned potential, ±0.6 kcal/mol)

C[CH2:1][c:2]1cc(F)c(F)[o:3]1>>C/[CH:1]=[CH:2]\C=C(\F)C(F)=[O:3]
broken C1–H4, C2–O3; formed C2–H4
energy change -9 kcal/mol

C[CH2:1][c:2]1cc(F)c(F)[o:3]1>>C/[CH:1]=[CH:2]/C=C(/F)C(F)=[O:3]
broken C1–H4, C2–O3; formed C2–H4
energy change -9 kcal/mol

CC[c:1]1[cH:2]c(F)c(F)[o:3]1>>CC[CH:1]=[C:2]=C(F)C(F)=[O:3]
broken C1–O3, C2–H4; formed C1–H4
energy change 9 kcal/mol

C[CH2:1]c1cc(F)[c:2](F)o1>>C/[CH:1]=C1/C=C(F)[CH:2](F)O1
broken C1–H3; formed C2–H3
energy change -1 kcal/mol

CC1=[O+]C[B-:4]1=[CH2:3].C[C@H]1[C:1]2=N[C@:2]12F>>CC1=[O+]C[B-:4]12[C:1]1(N=[C:2](F)C1C)[CH2:3]2
broken C1–C2; formed C1–C3, C1–B4
energy change -74 kcal/mol

COC(=O)C(=[CH2:1])[CH2:2][O:3]C=[CH2:4]>>COC(=O)C([CH2:1][CH2:4]C=[O:3])=[CH2:2]
broken C2–O3; formed C1–C4
energy change -19 kcal/mol

C=C(C(=O)OC)[CH2:1]OC=[CH2:2]>>C=C(C(=O)OC)[CH-:1]/[O+]=C\[CH3:2]
broken C1–H3; formed C2–H3
energy change 36 kcal/mol

COC(=O)C(CO[CH:2]=[CH2:3])=[CH2:1]>>COC(=O)C1=[CH:1][CH:2]([CH3:3])OC1
broken C1–H4; formed C1–C2, C3–H4
energy change -20 kcal/mol

ClCC(=[CH2:1])[CH2:2][O:3]/C=[CH:4]/Cl>>ClCC([CH2:1][CH:4](Cl)C=[O:3])=[CH2:2]
broken C2–O3; formed C1–C4
energy change -20 kcal/mol